Easiest reactions found, calculated (gas phase, electronic energies; ±1.5 kJ/mol)

Reactant: C=C(C)CO/C=C/C=O
Product: C=C(C)CC(C=O)C=O
Barrier: 148 kJ/mol
Reaction energy: -41 kJ/mol

Reactant: C=C(C)CO/C=C/C=O
Product: CC1(C(C=O)C=O)CC1
Barrier: 267 kJ/mol
Reaction energy: -9 kJ/mol

Reactant: C=C(C)CO/C=C/C=O
Product: C=C(C)COC=C=CO
Barrier: 299 kJ/mol
Reaction energy: 115 kJ/mol